Calculated reactions (gas phase, no zero-point energy; relative to separate molecules; closed-shell steps only; machine-learned potential)

Reactions of C/N=C(\C)N=N.C[C@@H]1C[C@@H]2S[C@H]12
→ C/N=C(C)/N=[NH+]/[C@@H]1[C@H](C)C[C@@H]1[S-]: barrier 36 ± 1 kcal/mol
→ C/N=C(\C)[N+]#N.C[C@@H]1CC[C@@H]1[S-]: barrier 53 ± 2 kcal/mol

* * *

Reactions of CC/C(P)=N\P.SCC1=CCC1
→ CCC(P)(NP)SCC1=CCC1: barrier 32 ± 1 kcal/mol

* * *

Reactions of CC1NCPC1=O
→ CC1[NH2+]CP=C1[O-]: barrier 38 ± 1 kcal/mol
→ CC1NCP=C1O: barrier 61 ± 1 kcal/mol
→ C[C@@H]1NCP2O[C@@H]12: barrier 63 ± 2 kcal/mol
→ C[C@@H]1N2CP[C@@]12O: barrier 81 ± 1 kcal/mol
→ CC1=C(O)PCN1: barrier 83 ± 1 kcal/mol
→ C=CNCPC=O: barrier 83 ± 1 kcal/mol

* * *

Reactions of C=C(OCC)C(C)=N
→ C=C.CC(=N)C(C)=O: barrier 51 ± 1 kcal/mol
→ CCOC1=C(C)NC1: barrier 58 ± 1 kcal/mol
→ C=C(N)C(=C)OCC: barrier 65 ± 1 kcal/mol
→ CCOC1(C)N=C1C: barrier 69 ± 2 kcal/mol
→ C#CC(C)=N.CCO: barrier 80 ± 1 kcal/mol
→ C.C=C(C#N)OCC: barrier 105 ± 1 kcal/mol

* * *

Reactions of CC(=C=C1COC1)CN
→ CC1(C=C2COC2)CN1: barrier 57 ± 2 kcal/mol
→ CC1=CC2(COC2)NC1: barrier 74 ± 1 kcal/mol
→ C/C(=C\C1=COC1)CN: barrier 86 ± 1 kcal/mol

* * *

Reactions of C=C[C@@H](Cl)[C@](O)(F)CP
→ C/C=C/Cl.O=C(F)CP: barrier 43 ± 1 kcal/mol
→ C=CC(Cl)C(=O)CP.F: barrier 44 ± 1 kcal/mol
→ C/C=C\Cl.O=C(F)CP: barrier 49 ± 1 kcal/mol
→ C[C@@H]1PC[C@@](O)(F)[C@@H]1Cl: barrier 49 ± 1 kcal/mol
→ C=C/C(Cl)=C(/O)CP.F: barrier 53 ± 1 kcal/mol
→ C=CC(Cl)/C(O)=C/P.F: barrier 55 ± 1 kcal/mol
→ C[C@H]1O[C@@](F)(CP)[C@@H]1Cl: barrier 69 ± 1 kcal/mol
→ C=C=CC(O)(F)CP.Cl: barrier 73 ± 2 kcal/mol

* * *

Reactions of CC[N+]1([BH2-]OC(C)=O)C=N1
→ CC[N+]12CN1[BH-]2OC(C)=O: barrier 27 ± 1 kcal/mol

* * *

Reactions of CCCC(=O)C(O)(F)[SiH2]C
→ CCC/C(O[SiH2]C)=C(\O)F: barrier 40 ± 1 kcal/mol
→ CCCC(=O)C(=O)[SiH2]C.F: barrier 46 ± 1 kcal/mol
→ CC/C=C(\O)C(O)(F)[SiH2]C: barrier 79 ± 1 kcal/mol
→ CCCC(=O)/C(F)=[SiH]/C.O: barrier 79 ± 1 kcal/mol

* * *

Reactions of C=CN(O)C(C)CC
→ C/C=[N+](\[O-])C(C)CC: barrier 29 ± 1 kcal/mol
→ C/C=C\C.C/C=N\O: barrier 58 ± 1 kcal/mol
→ C/C=N\O.C=CCC: barrier 60 ± 1 kcal/mol
→ C=C/N=C(/C)CC.O: barrier 64 ± 1 kcal/mol
→ C=C=NC(C)CC.O: barrier 70 ± 1 kcal/mol
→ CC[C@@H](C)N1O[C@@H]1C: barrier 74 ± 1 kcal/mol

* * *

Reactions of C=C1C[C@@H](C)N[C@H]1C
→ C=CNC(C)C(=C)C: barrier 69 ± 1 kcal/mol
→ C=CC(=C)CC(C)N: barrier 70 ± 1 kcal/mol
→ C=C(C)C(C)/N=C/C: barrier 71 ± 1 kcal/mol
→ C=CCC(=C)C(C)N: barrier 71 ± 1 kcal/mol
→ C[C@@H]1C[C@@]2(C)[C@H](C)N12: barrier 88 ± 1 kcal/mol
→ C[C@@H]1C[C@]2(C)[C@H](C)N12: barrier 93 ± 1 kcal/mol

* * *

Reactions of C/C(Cl)=C\OC(=S)Cl
→ C/C(Cl)=C\SC(=O)Cl: barrier 44 ± 1 kcal/mol
→ C=C(Cl)[C@@H]1O[C@@]1(S)Cl: barrier 46 ± 1 kcal/mol
→ CC(Cl)(C=O)C(=S)Cl: barrier 57 ± 1 kcal/mol
→ C/C(Cl)=C\Cl.O=C=S: barrier 60 ± 1 kcal/mol
→ C=C(Cl)C=O.S=CCl: barrier 63 ± 1 kcal/mol

* * *

Reactions of C=C=C(C)C(=C)SN
→ C=C1CC(SN)=C1C: barrier 33 ± 1 kcal/mol
→ C#C/C(C)=C(/C)SN: barrier 76 ± 1 kcal/mol